Calculated relative energies of isomers, kcal/mol (gas phase, no zero-point energy; best shapes found)

isomer,energy
CC1(C)CCBO1,0
BOC(C)(C)C=C,32 ± 1
BO[C@]1(C)C[C@H]1C,38 ± 1

---

isomer,energy
O=[N+]([O-])CCOO,0
O=NOCCOO,2 ± 1
[O-]/[N+](O)=C/COO,15 ± 1

---

isomer,energy
C/C(Br)=C/C(C)N,0
C[C@H](Br)[C@@H]1N[C@H]1C,8 ± 1
C/C(Br)=[C-]/C(C)[NH3+],57 ± 1

---

isomer,energy
CNC(C)N(O)/C(C)=N/O,0
CN[C@H](C)N(O)[C@@H](C)N=O,23 ± 1
CN[C@H](C)N([O-])[C@@H](C)[NH+]=O,30 ± 2
CNC(C)[NH+]([O-])C(C)N=O,38 ± 1